Partners for C=NCC#N: lowest computed barriers found (electronic energies, gas phase; reactants and products apart; closed-shell steps only)

| partner | products | barrier (kJ/mol) | reaction energy (kJ/mol) |
|---|---|---|---|
| hydrogen fluoride | N#CCNCF | 149 ± 2 | -56 ± 2 |
| silane | C=NC.[C-]#[N+][SiH3] | 170 ± 2 | -32 ± 2 |
| vinyl alcohol | N#CCNCCC=O | 71 ± 2 | -112 ± 2 |
| hydrazine | C=NCC(=N)NN | 199 ± 2 | -76 ± 2 |
| hydroxylamine | N#CCNCON | 183 ± 2 | -65 ± 2 |
| ozone | C=NC(C#N)OOO | 93 ± 9 | -169 ± 2 |